[1,2] hydrogen shift, calculated barrier (gas phase, no zero-point energy; closed-shell steps only)

(barrier; kJ/mol)
C1=NCC2=COCC12 | [C]1NCC2=COCC12 | 320 ± 2
ClCC1=CNC1 | ClCC1C=[NH+][CH-]1 | 235 ± 2
C=NC#CNN | C=N[C]/C=N\N | 262 ± 2
CCC1=N[C][C@H](C)[C@@]1(C)O | CCC1=NC=C(C)C1(C)O | 67 ± 9
CN1CSCC1(C)O | [CH2-][NH+]1CSCC1(C)O | 344 ± 2
O/C=C(\CF)CCCl | O[C]C(CF)CCCl | 305 ± 2